Calculated reaction energies (gas phase, no zero-point energy; products apart; machine-learned potential, ±2 kJ/mol)

reaction, reaction energy (kJ/mol)
O=C(Cl)N(O)PO>>O=C(Cl)N=[PH](O)O  -273
O=C(Cl)N(O)PO>>O/N=P\O.O=CCl  +85
C[C@@H]1CNN[C@H](S)O1>>C[C@@H]1CN[NH2+][C@H]([S-])O1  +82
C[C@@H]1CNN[C@H](S)O1>>CC1CNN=CO1.S  +15
C[C@@H]1CNN[C@H](S)O1>>CC(O)CNNC=S  -32
C[C@@H]1CNN[C@H](S)O1>>CC(O)CN/N=C\S  -4
C[C@@H]1CNN[C@H](S)O1>>CC(O)CN/N=C/S  +11
C[C@@H]1CNN[C@H](S)O1>>CC(S)CNNC=O  -52